Calculated barriers for different R in [R]C(C)=C=O with phosphine (addition) (gas phase, no zero-point energy; relative to separate molecules; lowest routes found; machine-learned potential)

R = isopropyl: CC(=C=O)C(C)C.P → CC(C)C(C)(P)C=O

barrier, reaction energy (kJ/mol)
oxiranyl: 166 ± 3, -100 ± 2
carboxy: 186 ± 2, -72 ± 2
2-furyl: 145 ± 3, -100 ± 3
ethyl: 165 ± 2, -108 ± 2
trifluoromethoxy: 135 ± 3, -133 ± 3
H: 163 ± 2, -108 ± 2
hydroxymethyl: 165 ± 2, -116 ± 2
bromo: 148 ± 2, -131 ± 2
difluoromethyl: 171 ± 3, -101 ± 2
methoxymethyl: 166 ± 2, -102 ± 2
isopropyl: 188 ± 2, -100 ± 2
nitro: 166 ± 2, -103 ± 2
fluoro: 121 ± 2, -155 ± 2
benzyl: 164 ± 4, -111 ± 4